Loss of acetylene, calculated (gas phase, no zero-point energy; closed-shell steps only)

barrier in kcal/mol
C=CO/C(Cl)=C/C(O)=S | C#C.O=C(Cl)CC(O)=S | 54.8 ± 0.6
C=COC(=C=O)C1(Cl)CC1 | C#C.O=CC(=O)C1(Cl)CC1 | 61.4 ± 0.7
C#CS/C(C)=C1\CC1(C)Cl | C#C.CC(=S)C1=CC1(C)Cl | 62.5 ± 0.7
C=C[CH+]C1CO1 | C#C.C=CC=[OH+] | 66.4 ± 2.0
C=CC1(Cl)C(=O)CC1=O | C#C.O=C1CC(O)=C1Cl | 70.3 ± 0.6
C=CCC=C=NC(C)C | C#C.C=C/C=N/C(C)C | 72.7 ± 0.7
C=CCC(=O)OC(=O)CC(C)=O | C#C.C=C(O)OC(=O)CC(C)=O | 78.7 ± 0.5
C=CO/C(Cl)=C/C(O)=S | C#C.OC(=S)/C=C(/O)Cl | 80.8 ± 0.7
C=CCC(=O)OC(=O)CSC | C#C.C=C(O)OC(=O)CSC | 81.2 ± 0.8
C=CC(C)/C(C=O)=C/O | C#C.C/C=C(\C=O)CO | 84.5 ± 0.4